CSC1=CC(=O)OC1=O with 7 partners: lowest calculated barriers found (electronic energies, gas phase; relative to separate molecules; ±0.8 kcal/mol)

| partner | products | barrier (kcal/mol) | reaction energy (kcal/mol) |
|---|---|---|---|
| formic acid | CSC1(OC=O)CC(=O)OC1=O | 33.9 | -8.3 |
| cyclopentadiene | CS[C@@]12C(=O)OC(=O)[C@@H]1[C@H]1C=C[C@@H]2C1 | 12.1 | -27.8 |
| aniline | CS[C@@]12C(=O)OC(=O)[C@@H]1[C@@H]1C=C[C@H]2C=C1N | 27.9 | 0.1 |
| methylborane | CBOC(=O)/C=C(\C=O)SC | 12.0 | -32.7 |
| vinyl alcohol | CS[C@@H]1C(=O)OC(=O)[C@H]1CC=O | 25.7 | -29.0 |
| dimethylamine | CSC1=CC(=O)OC1(O)N(C)C | 26.4 | -10.4 |
| hydrazine | CS/C(=C/C(=O)NN)C(=O)O | 16.2 | -15.3 |